Computed reactions, easiest found (electronic energies, gas phase; products apart; closed-shell steps only; machine-learned potential)

{
 "reactant": "C/C=C/C(C)(C)/C=C/N",
 "reactions_kj_mol": [
  {
   "product": "CC[C@@H]1[C@H](C=N)C1(C)C",
   "barrier": 255,
   "reaction_energy": 13,
   "error": 3
  },
  {
   "product": "C/C=C/C(C)(C)CC=N",
   "barrier": 275,
   "reaction_energy": -11,
   "error": 3,
   "type": "[1,3] hydrogen shift"
  },
  {
   "product": "C/C=C/C(C)(C)/[C-]=C/[NH3+]",
   "barrier": 303,
   "reaction_energy": 285,
   "error": 3,
   "type": "[1,3] hydrogen shift"
  },
  {
   "product": "C#CN.CCC=C(C)C",
   "barrier": 312,
   "reaction_energy": 169,
   "error": 3
  }
 ]
}

{
 "reactant": "C=C(F)/C(C)=C/CN",
 "reactions_kj_mol": [
  {
   "product": "CC1=C(F)CC1CN",
   "barrier": 189,
   "reaction_energy": 29,
   "error": 2,
   "type": "ring closure (ring of 4)"
  },
  {
   "product": "C=CC(=C)C(=C)F.N",
   "barrier": 225,
   "reaction_energy": 66,
   "error": 2,
   "type": "loss of ammonia"
  },
  {
   "product": "C=C(F)[C@@H](C)[C@@H]1CN1",
   "barrier": 314,
   "reaction_energy": 56,
   "error": 2
  },
  {
   "product": "C=C(C)C(=C)F.C=N",
   "barrier": 437,
   "reaction_energy": 90,
   "error": 2
  }
 ]
}

{
 "reactant": "C=NC(=C)[SiH](C)C1=CN1",
 "reactions_kj_mol": [
  {
   "product": "C=C1[N-]C[C@@H]2[NH+]=C2[Si@H]1C",
   "barrier": 95,
   "reaction_energy": 41,
   "error": 9,
   "type": "ring closure (ring of 6)"
  },
  {
   "product": "C=N[C@@]12C[C@@H]1C(=N)[Si@@H]2C",
   "barrier": 137,
   "reaction_energy": -162,
   "error": 3
  },
  {
   "product": "C=C1N2CNC=C2[SiH]1C",
   "barrier": 150,
   "reaction_energy": -195,
   "error": 3
  },
  {
   "product": "C=[N+]=C(C)[SiH](C)C1=C[N-]1",
   "barrier": 158,
   "reaction_energy": 76,
   "error": 3,
   "type": "[1,5] hydrogen shift"
  },
  {
   "product": "C=NC(=C)[Si@@H](C)[C@@H]1C=N1",
   "barrier": 345,
   "reaction_energy": -99,
   "error": 9,
   "type": "[1,3] hydrogen shift"
  }
 ]
}

{
 "reactant": "C=C(C#CCC)CCC",
 "reactions_kj_mol": [
  {
   "product": "C=C1CC(C)/C1=C/CC",
   "barrier": 280,
   "reaction_energy": -21,
   "error": 8
  },
  {
   "product": "CC=C=C=C(C)CCC",
   "barrier": 296,
   "reaction_energy": 32,
   "error": 2,
   "type": "[1,5] hydrogen shift"
  }
 ]
}

{
 "reactant": "CC#C/N=C/C(CC)=N\\C",
 "reactions_kj_mol": [
  {
   "product": "CC#C/N=C/C(=C/C)NC",
   "barrier": 290,
   "reaction_energy": 3,
   "error": 3,
   "type": "[1,3] hydrogen shift"
  }
 ]
}

{
 "reactant": "CCN1CCOC(Br)(C=N)C1",
 "reactions_kj_mol": [
  {
   "product": "CCN(CC=O)C/C(Br)=C\\N",
   "barrier": 265,
   "reaction_energy": 30,
   "error": 3
  },
  {
   "product": "CCN(CCBr)CC(=O)C=N",
   "barrier": 284,
   "reaction_energy": 20,
   "error": 3
  },
  {
   "product": "C=C.N=CC1(Br)CNCCO1",
   "barrier": 326,
   "reaction_energy": 114,
   "error": 3,
   "type": "loss of ethylene"
  },
  {
   "product": "CCN1CCOC(Br)C1.[C-]#[NH+]",
   "barrier": 367,
   "reaction_energy": 107,
   "error": 3
  },
  {
   "product": "CCN(CCO)CC(Br)=C=N",
   "barrier": 393,
   "reaction_energy": 105,
   "error": 3
  }
 ]
}

{
 "reactant": "CO[C@@H](C=N)[C@]1(C)C[C@H]1O",
 "reactions_kj_mol": [
  {
   "product": "COC(C=N)C(C)(C)C=O",
   "barrier": 302,
   "reaction_energy": -69,
   "error": 3
  }
 ]
}

{
 "reactant": "CCC1=P2(C)OC12C",
 "reactions_kj_mol": [
  {
   "product": "CC/C(=P/C)C(C)=O",
   "barrier": 136,
   "reaction_energy": 23,
   "error": 3
  },
  {
   "product": "CC#CCC.CP=O",
   "barrier": 210,
   "reaction_energy": 122,
   "error": 2
  }
 ]
}